Easiest reactions found, calculated (gas phase, no zero-point energy; reactants and products apart; closed-shell steps only; from a machine-learned potential)

Reactant: CC(C)(C)C1C[S+]1[C-](Cl)Cl
Product: C=CC(C)(C)C.S=C(Cl)Cl
Barrier: 7 ± 1 kcal/mol
Reaction energy: -32 ± 1 kcal/mol

Reactant: CC(C)(C)C1C[S+]1[C-](Cl)Cl
Product: CC(C)(C)C1C[S+](Cl)[C-]1Cl
Barrier: 36 ± 1 kcal/mol
Reaction energy: -32 ± 1 kcal/mol

Reactant: CC(C)(C)C1C[S+]1[C-](Cl)Cl
Product: CC(C)(C)C(Cl)CS[C]Cl
Barrier: 38 ± 2 kcal/mol
Reaction energy: -19 ± 1 kcal/mol


Reactant: CN[C@@]1(OC)/C(=C/O)[C@@H]1C
Product: CC/C(C=O)=C(/NC)OC
Barrier: 33 ± 1 kcal/mol
Reaction energy: -40 ± 1 kcal/mol

Reactant: CN[C@@]1(OC)/C(=C/O)[C@@H]1C
Product: C=O.CNC1=C(CO)C1C
Barrier: 58 ± 1 kcal/mol
Reaction energy: 25 ± 1 kcal/mol

Reactant: CN[C@@]1(OC)/C(=C/O)[C@@H]1C
Product: C/N=C1\C(=C\O)C1C.CO
Barrier: 61 ± 1 kcal/mol
Reaction energy: 20 ± 1 kcal/mol


Reactant: C[C@@H]1C[C@H](S)CS[C@@H]1O
Product: C[C@@H](C=O)C[C@H](S)CS
Barrier: 52 ± 1 kcal/mol
Reaction energy: 13 ± 1 kcal/mol

Reactant: C[C@@H]1C[C@H](S)CS[C@@H]1O
Product: C[C@H](C[C@@H](C)S)C(O)=S
Barrier: 81 ± 2 kcal/mol
Reaction energy: 4 ± 1 kcal/mol

Reactant: C[C@@H]1C[C@H](S)CS[C@@H]1O
Product: CS[C@H](O)[C@H](C)CC=S
Barrier: 84 ± 1 kcal/mol
Reaction energy: 23 ± 1 kcal/mol

Reactant: C[C@@H]1C[C@H](S)CS[C@@H]1O
Product: C=C(S)C[C@@H](C)[C@@H](O)S
Barrier: 86 ± 2 kcal/mol
Reaction energy: 21 ± 1 kcal/mol

Reactant: C[C@@H]1C[C@H](S)CS[C@@H]1O
Product: CCCC(S)CSC=O
Barrier: 97 ± 1 kcal/mol
Reaction energy: 9 ± 1 kcal/mol

Reactant: C[C@@H]1C[C@H](S)CS[C@@H]1O
Product: CC(C)C(O)SCC=S
Barrier: 102 ± 1 kcal/mol
Reaction energy: 23 ± 1 kcal/mol


Reactant: CC(=O)[C@@](C)(O)C[C@@H](O)F
Product: CC(=O)C(C)(O)CC=O.F
Barrier: 40 ± 1 kcal/mol
Reaction energy: 13 ± 1 kcal/mol

Reactant: CC(=O)[C@@](C)(O)C[C@@H](O)F
Product: C[C@]1(O)C[C@H](F)O[C@]1(C)O
Barrier: 47 ± 1 kcal/mol
Reaction energy: -2 ± 1 kcal/mol

Reactant: CC(=O)[C@@](C)(O)C[C@@H](O)F
Product: C[C@]1(O)O[C@@]1(C)C[C@@H](O)F
Barrier: 55 ± 1 kcal/mol
Reaction energy: 19 ± 1 kcal/mol

Reactant: CC(=O)[C@@](C)(O)C[C@@H](O)F
Product: CC(=O)C(C)(O)/C=C/O.F
Barrier: 59 ± 1 kcal/mol
Reaction energy: 22 ± 1 kcal/mol

Reactant: CC(=O)[C@@](C)(O)C[C@@H](O)F
Product: C=C(CC(O)F)C(C)=O.O
Barrier: 75 ± 1 kcal/mol
Reaction energy: 16 ± 1 kcal/mol

Reactant: CC(=O)[C@@](C)(O)C[C@@H](O)F
Product: CC(=O)/C(C)=C\C(O)F.O
Barrier: 75 ± 1 kcal/mol
Reaction energy: 19 ± 1 kcal/mol

Reactant: CC(=O)[C@@](C)(O)C[C@@H](O)F
Product: C.C[C@]1(O)C[C@H](F)OC1=O
Barrier: 77 ± 1 kcal/mol
Reaction energy: 0 ± 1 kcal/mol

Reactant: CC(=O)[C@@](C)(O)C[C@@H](O)F
Product: CC(=O)C(C)(O)/C=C/F.O
Barrier: 78 ± 1 kcal/mol
Reaction energy: 25 ± 1 kcal/mol

Reactant: CC(=O)[C@@](C)(O)C[C@@H](O)F
Product: CC(=O)CC(O)F.CC=O
Barrier: 96 ± 1 kcal/mol
Reaction energy: 17 ± 1 kcal/mol


Reactant: C[BH2-][NH+]1CC1C(C)=O
Product: CBN1CC1C(C)=O.[H][H]
Barrier: 47 ± 1 kcal/mol
Reaction energy: 8 ± 1 kcal/mol

Reactant: C[BH2-][NH+]1CC1C(C)=O
Product: C[BH2-]C/[NH+]=C/C(C)=O
Barrier: 56 ± 2 kcal/mol
Reaction energy: 23 ± 1 kcal/mol

Reactant: C[BH2-][NH+]1CC1C(C)=O
Product: CBNCCC(C)=O
Barrier: 58 ± 1 kcal/mol
Reaction energy: -48 ± 1 kcal/mol

Reactant: C[BH2-][NH+]1CC1C(C)=O
Product: CBNC(C)C(C)=O
Barrier: 58 ± 1 kcal/mol
Reaction energy: -48 ± 1 kcal/mol

Reactant: C[BH2-][NH+]1CC1C(C)=O
Product: C=C(O)C1C[NH+]1[BH2-]C
Barrier: 70 ± 1 kcal/mol
Reaction energy: 12 ± 1 kcal/mol


Reactant: FC#CC1OO1.NCSN=O
Product: O=NSC[NH2+]/C(F)=[C-]/C1OO1
Barrier: 19 ± 1 kcal/mol
Reaction energy: 4 ± 1 kcal/mol


Reactant: C=C=C(O)C(Br)=C(C)C
Product: C=C1C(O)=C(Br)C1(C)C
Barrier: 31 ± 1 kcal/mol
Reaction energy: -13 ± 1 kcal/mol

Reactant: C=C=C(O)C(Br)=C(C)C
Product: C=C(C)C1(Br)C(C)=C1O
Barrier: 45 ± 1 kcal/mol
Reaction energy: 9 ± 1 kcal/mol

Reactant: C=C=C(O)C(Br)=C(C)C
Product: C=C1CC(C)C(Br)=C1O
Barrier: 73 ± 1 kcal/mol
Reaction energy: -38 ± 1 kcal/mol


Reactant: O=c1ccoc(-c2ccc(F)cc2)c1
Product: C#Cc1ccc(F)cc1.O=C=CC=O
Barrier: 84 ± 1 kcal/mol
Reaction energy: 58 ± 1 kcal/mol